Calculated reactions, lowest barriers found (gas phase, electronic energies; reactants and products apart; closed-shell steps only; machine-learned potential)

reaction, barrier, reaction energy (kcal/mol)
C=C(O)CC(C)(CC)C(O)O -> C=C(O)CC(C)(C=O)CC.O | 48.3 ± 0.5 | 8.8 ± 0.4
C=C(O)CC(C)(CC)C(O)O -> CCC(C)(CC(C)=O)C(O)O | 58.9 ± 0.5 | -10.7 ± 0.5
C=C(O)CC(C)(CC)C(O)O -> C=C(O)CC(C)CC.O=CO | 83.3 ± 0.4 | 3.0 ± 0.4
C=C(O)CC(C)(CC)C(O)O -> CC[C@]1(C)C[C@@H](O)CO[C@H]1O | 86.6 ± 0.5 | -4.4 ± 0.5
C=C(O)CC(C)(CC)C(O)O -> C[C@]1(O)CC[C@@](C)(C(O)O)C1 | 91.2 ± 0.5 | -17.1 ± 0.5
C=C(O)CC(C)(CC)C(O)O -> C=C=O.CCC(C)(C)C(O)O | 93.0 ± 0.4 | 18.1 ± 0.4
C=C1C=CN1C(=O)OC(C)O -> C=C1C=CN1C(=O)O.CC=O | 20.0 ± 0.8 | 14.7 ± 0.8
C=C1C=CN1C(=O)OC(C)O -> C#C/C=C\N=C(\O)OC(C)O | 63.4 ± 0.8 | 15.9 ± 0.8
C=C1C=CN1C(=O)OC(C)O -> CC(O)OC(=O)CC1=CC=N1 | 76.7 ± 0.8 | 30.6 ± 0.8
C=C1C=CN1C(=O)OC(C)O -> C[C@H](O)O[C@]12CC3=C[C@H](O1)N32 | 91.8 ± 0.8 | 80.0 ± 0.8
C=C1C=CN1C(=O)OC(C)O -> C.C=C1C=CN1C(=O)OC=O | 92.0 ± 0.8 | 16.4 ± 0.8
C/C=C/CC1(CO)CNOC1 -> CC[C@H]1C[C@]2(CNOC2)CO1 | 57.8 ± 0.8 | -9.5 ± 0.8
C/C=C/CC1(CO)CNOC1 -> C=CCC.OCC1=CNOC1 | 62.9 ± 0.8 | 26.6 ± 0.8
C/C=C/CC1(CO)CNOC1 -> C[C@H]1CC[C@@]2(CO)CON1C2 | 82.9 ± 0.8 | -16.9 ± 0.8
C/C=C/CC1(CO)CNOC1 -> C/C=C/CC1CNOC1.C=O | 95.1 ± 0.8 | 20.7 ± 0.8
C#C/C(C)=C(\CN)NC -> C=C=C(C)/C(=C/N)NC | 46.1 ± 0.6 | -4.4 ± 0.6
C#C/C(C)=C(\CN)NC -> C=C=C(C)C1(NC)CN1 | 58.4 ± 0.6 | 12.8 ± 0.6
C#C/C(C)=C(\CN)NC -> C#C[C@H](C)[C@]1(NC)CN1 | 66.0 ± 0.6 | 14.5 ± 0.6
C#C/C(C)=C(\CN)NC -> C=C=C(C)C1(CN)CN1 | 85.2 ± 0.6 | 7.3 ± 0.6
NP1CCCN1C(=O)Cl -> NP(Cl)CCCN=C=O | 38.5 ± 0.6 | 2.8 ± 0.6
NP1CCCN1C(=O)Cl -> N=PCCCNC(=O)Cl | 59.0 ± 0.6 | 31.9 ± 0.6
NP1CCCN1C(=O)Cl -> C=CCP(N)/N=C(\O)Cl | 78.5 ± 0.6 | 28.0 ± 0.6
CC(N)N=C=N -> CC=N.N#CN | 26.9 ± 0.4 | 12.9 ± 0.4
CC(N)N=C=N -> C=CN.N#CN | 35.5 ± 0.5 | 15.9 ± 0.4
CC(N)N=C=N -> C/C=N/C#N.N | 35.6 ± 0.4 | 10.2 ± 0.4
CC(N)N=C=N -> C/C=N\C#N.N | 35.8 ± 0.4 | 10.3 ± 0.4
CC(N)N=C=N -> CC=N.N=C=N | 37.5 ± 0.5 | 16.4 ± 0.4
CC(N)N=C=N -> C/C=N\C(=N)N | 50.1 ± 0.4 | -4.8 ± 0.4
C=C(N=O)OC -> COC1=NOC1 | 35.9 ± 2.0 | -3.8 ± 2.0
C=C(N=O)OC -> CON1CC1=O | 52.5 ± 2.1 | 9.3 ± 2.0
C=C(N=O)OC -> C=C([O-])[N+](C)=O | 58.0 ± 2.0 | 6.3 ± 2.0
CS[C@]1(Cl)CC[C@H]1C -> C=CC(Cl)(CC)SC | 70.4 ± 2.1 | -0.5 ± 0.6
CS[C@]1(Cl)CC[C@H]1C -> C=C(Cl)SC.C=CC | 75.1 ± 2.1 | 25.0 ± 0.6
CS[C@]1(Cl)CC[C@H]1C -> C=CCCC(Cl)SC | 87.7 ± 0.6 | 0.9 ± 0.6
C/C(=C\C(C)(N)CO)[SiH2]O -> C[C@H]([SiH2]O)[C@H]1OC[C@]1(C)N | 69.9 ± 0.7 | 2.7 ± 0.7
C/C(=C\C(C)(N)CO)[SiH2]O -> C[C@H]([SiH2]O)[C@H]1N[C@]1(C)CO | 82.7 ± 0.7 | 5.1 ± 0.7
C/C(=C\C(C)(N)CO)[SiH2]O -> C=C(C)[SiH2]O.CC(=N)CO | 99.3 ± 0.7 | 12.9 ± 0.7
C=C(P)C1=CC1.C=NC(N)OC -> C=C(P)C1(C/N=C(/N)OC)CC1 | 23.7 ± 0.8 | -58.6 ± 0.8
C=C(P)C1=CC1.C=NC(N)OC -> CO[C@H](N)N1CCC(P)=C2C[C@H]21 | 24.7 ± 0.8 | -37.0 ± 0.8
N=C1OCNSC1C=S -> C=NSC(C=S)C(N)=O | 38.3 ± 0.6 | -8.0 ± 0.6
N=C1OCNSC1C=S -> C=NSC(C=S)C(=N)O | 40.8 ± 0.6 | 3.8 ± 0.6
N=C1OCNSC1C=S -> NC1=C(C=S)SNCO1 | 49.6 ± 0.6 | -13.1 ± 0.6
N=C1OCNSC1C=S -> N=C1OCNS/C1=C/S | 57.9 ± 0.7 | -6.1 ± 0.6
N=C1OCNSC1C=S -> SC1NC2=C1SNCO2 | 58.2 ± 0.6 | 23.6 ± 0.6
N=C1OCNSC1C=S -> N#CC(C=S)SNCO | 58.2 ± 0.7 | 0.8 ± 0.6
CC1=CCC(F)NC1(O)O -> CC1=CCC(F)NC1=O.O | 37.0 ± 0.7 | -5.8 ± 0.7
CC1=CCC(F)NC1(O)O -> C/C(=C/CC(N)F)C(=O)O | 40.6 ± 0.7 | -5.8 ± 0.7
CC1=CCC(F)NC1(O)O -> CC1=CC=CNC1(O)O.F | 45.4 ± 0.7 | 10.2 ± 0.7
CC1=CCC(F)NC1(O)O -> CC1=CCC=NC1(O)O.F | 46.3 ± 0.7 | 13.8 ± 0.7
CC1=CCC(F)NC1(O)O -> CC1=CCC(F)N=C1O.O | 52.2 ± 0.7 | 7.9 ± 0.7
CC1=CCC(F)NC1(O)O -> CC1=C(O)NC(F)C=C1.O | 56.3 ± 0.7 | 13.5 ± 0.7
CC1=CCC(F)NC1(O)O -> C=CC(C)=C(O)O.N=CF | 63.0 ± 0.7 | 38.9 ± 0.7
CC1=CCC(F)NC1(O)O -> C/C=C/CC(F)NC(=O)O | 84.5 ± 0.7 | -9.7 ± 0.7